Computed reactions and their energies (gas phase, no zero-point energy; products apart; closed-shell steps only; from a machine-learned potential)

reaction, reaction energy (kcal/mol)
NCC/C(=C/O)CS>>C=C(C=O)CCN.S,+9.5 ± 0.6
NCC/C(=C/O)CS>>NCCC(C=O)CS,-5.5 ± 0.6
CCC(CO)CCO>>C=C(CC)CCO.O,+10.7 ± 0.3
CCC(CO)CCO>>C=CC(CC)CO.O,+12.8 ± 0.3
CCC(CO)CCO>>C=O.CCCCCO,+20.4 ± 0.3
CCC(CO)CCO>>C=O.CCC(C)CO,+19.5 ± 0.3
CCC(CO)CCO>>CCCC(O)CCO,-3.5 ± 0.3
CC[C@@H](Cl)[C@@](C)(/C=C/N)CO>>C=O.CCC(Cl)/C(C)=C/CN,+22.6 ± 0.8
CC[C@@H](Cl)[C@@](C)(/C=C/N)CO>>C=O.CC[C@@H](Cl)[C@@H](C)/C=C/N,+19.6 ± 0.8